Calculated relative energies of isomers, kJ/mol (gas phase, no zero-point energy; best shapes found; ±3 kJ/mol)

| isomer | energy |
|---|---|
| COC[C@@H](O)C[C@H](C)Cl | 0 |
| COC[C@@H](O)[C@H](C)CCl | 3 |
| CC[C@H](Cl)[C@H](O)COC | 6 |